Loss of ethane, calculated barrier and reaction energy (gas phase, no zero-point energy; products apart; closed-shell steps only; from a machine-learned potential)

(barrier, reaction energy; kJ/mol)
- CCC/C(Cl)=C(\N)C(O)F → C=C(Cl)C(=N)C(O)F.CC: 308 ± 3, 81 ± 3
- CCSC=C(S)S → CC.S=CC(=S)S: 235 ± 2, 61 ± 2
- CC/C(O)=C(\C)C(F)F → CC.CC(=C=O)C(F)F: 375 ± 3, 77 ± 3
- CCS/C(F)=C(/O)NC → C/N=C(\O)C(F)=S.CC: 216 ± 9, 51 ± 3
- CCN(C)C(C)C=O → C=NC(C)C=O.CC: 350 ± 9, 53 ± 2
- CCN(CC)/N=C(/C)N → CC.CC/N=N\C(C)=N: 336 ± 3, 129 ± 3
- CCC(CC)(CCl)CS[SiH3] → CC.CC/C(=C\S[SiH3])CCl: 457 ± 3, 76 ± 3
- CCC(N)=C=CPOC → CC.COPC=C=C=N: 486 ± 3, 127 ± 3
- CCC(=C=O)CCCOC → CC.COCCC=C=C=O: 390 ± 9, 144 ± 2